Lowest calculated barriers found (electronic energies, gas phase; products apart)

CO/C=C(\CC(C)N)OC

| product | barrier (kJ/mol) | reaction energy (kJ/mol) |
|---|---|---|
| C=C(COC)OC.CC=N | 227 ± 3 | 74 ± 3 |
| C=CC/C(=C\OC)OC.N | 297 ± 3 | 75 ± 3 |
| COC[C@]1(OC)C[C@@H](C)N1 | 301 ± 3 | 13 ± 3 |
| C.CO/C=C(\CC=N)OC | 370 ± 9 | 71 ± 3 |
| CC=N.CO/C=C(\C)OC | 414 ± 3 | 74 ± 3 |